Computed reactant, transition state and product (electronic energies, gas phase; from a machine-learned potential, ±0.6 kcal/mol)

CN[C@]1(N=O)OC(=N)C[C@H]1C → C=N.CC1CC(=N)O/C1=N\O

Reactant (Å):
C 2.790 0.188 -0.144
N 1.610 -0.099 0.671
C 0.409 -0.394 -0.062
N 0.658 -1.700 -0.767
O 0.821 -1.611 -1.957
O 0.137 0.637 -0.978
C -0.795 1.495 -0.434
N -1.220 2.527 -1.015
C -1.196 0.990 0.923
C -0.808 -0.487 0.858
C -1.922 -1.332 0.253
H 3.623 0.378 0.527
H 2.605 1.085 -0.726
H 3.067 -0.617 -0.830
H 1.789 -0.846 1.328
H -0.768 2.644 -1.918
H -0.613 1.520 1.674
H -2.253 1.162 1.107
H -0.510 -0.880 1.828
H -2.208 -0.950 -0.728
H -2.801 -1.297 0.894
H -1.622 -2.372 0.140

Transition state (Å), 31.4 kcal/mol above it:
C 2.712 0.200 -0.151
N 1.641 -0.114 0.621
C 0.350 -0.421 -0.096
N 0.711 -1.656 -0.658
O 1.586 -1.461 -1.646
O 0.102 0.646 -0.989
C -0.791 1.525 -0.413
N -1.205 2.572 -0.974
C -1.174 1.020 0.950
C -0.820 -0.465 0.873
C -1.961 -1.297 0.307
H 3.686 -0.043 0.247
H 2.601 1.072 -0.780
H 2.361 -0.791 -1.259
H 1.811 -0.815 1.332
H -0.780 2.681 -1.892
H -0.571 1.540 1.694
H -2.222 1.214 1.154
H -0.497 -0.865 1.833
H -2.289 -0.896 -0.653
H -2.808 -1.274 0.990
H -1.654 -2.329 0.155

Product (Å), at -1.0 kcal/mol:
C 2.991 0.935 0.616
N 2.156 0.324 1.357
C 0.034 -0.831 -0.363
N 0.794 -1.832 -0.530
O 1.711 -1.707 -1.574
O 0.099 0.287 -1.164
C -0.649 1.310 -0.577
N -0.845 2.421 -1.126
C -1.122 0.845 0.769
C -1.028 -0.681 0.681
C -2.336 -1.319 0.220
H 3.805 0.442 0.086
H 2.892 2.009 0.492
H 1.554 -0.848 -1.993
H 2.359 -0.674 1.368
H -0.394 2.469 -2.036
H -0.425 1.228 1.515
H -2.121 1.218 0.977
H -0.692 -1.127 1.613
H -2.671 -0.875 -0.718
H -3.114 -1.161 0.965
H -2.208 -2.388 0.067

Bond lengths, start to saddle to product (Å; atoms in order): C1–H14 1.09, 1.53, 3.47; N2–C3 1.44, 1.51, 2.97; O5–H14 2.70, 1.09, 0.97


C=C/C(=N/C=S)NF → C=CC(/N=C\S)=N/F ([1,5] hydrogen shift)

Reactant (Å):
C 2.283 0.174 -0.762
C 0.991 0.394 -1.020
C -0.112 0.004 -0.131
N -1.296 -0.042 -0.573
C -2.474 -0.301 0.078
S -3.466 0.842 0.665
N 0.326 -0.343 1.169
F -0.750 -0.709 1.977
H 2.608 -0.349 0.126
H 3.041 0.501 -1.457
H 0.670 0.885 -1.927
H -2.758 -1.351 0.066
H 0.736 0.459 1.642

Transition state (Å), 20.6 kcal/mol above it:
C 2.305 0.387 -0.552
C 1.060 0.165 -0.995
C 0.008 -0.342 -0.130
N -1.150 -0.713 -0.667
C -2.259 -0.230 -0.100
S -2.400 0.803 1.220
N 0.220 -0.190 1.210
F -0.520 -1.208 1.880
H 2.577 0.156 0.467
H 3.058 0.795 -1.209
H 0.771 0.354 -2.019
H -3.172 -0.461 -0.635
H -0.699 0.651 1.385

Product (Å), at -9.1 kcal/mol:
C 2.087 0.846 -0.528
C 1.083 0.089 -0.973
C 0.156 -0.624 -0.082
N -1.118 -0.858 -0.583
C -2.138 -0.246 -0.139
S -2.268 0.957 1.122
N 0.625 -1.056 1.036
F -0.419 -1.655 1.772
H 2.270 0.966 0.530
H 2.744 1.351 -1.220
H 0.876 -0.016 -2.030
H -3.099 -0.463 -0.593
H -0.998 0.874 1.540

Bond lengths, start to saddle to product (Å; atoms in order): N7–H13 1.02, 1.26, 2.57; S6–H13 4.33, 1.72, 1.34


C=CC(C)/C=C(\O)CC → C/C=C/C(=O)CC.C=C (loss of ethylene)

Reactant (Å):
C -1.301 -1.973 1.764
C -0.415 -0.978 1.711
C 0.847 -1.004 0.893
C 2.068 -0.903 1.806
C 0.860 0.111 -0.126
C -0.062 0.277 -1.085
O -1.147 -0.535 -1.240
C -0.030 1.358 -2.114
C -1.227 2.299 -2.007
H -1.140 -2.893 1.215
H -2.199 -1.903 2.361
H -0.596 -0.064 2.271
H 0.882 -1.967 0.373
H 2.087 -1.725 2.520
H 2.986 -0.926 1.221
H 2.047 0.034 2.365
H 1.673 0.824 -0.092
H -1.273 -1.050 -0.434
H 0.902 1.911 -2.007
H -0.022 0.892 -3.102
H -2.158 1.751 -2.140
H -1.175 3.076 -2.768
H -1.251 2.779 -1.029

Transition state (Å), 54.5 kcal/mol above it:
C -1.046 -1.878 2.125
C -0.686 -0.877 1.234
C 0.828 -1.069 0.579
C 1.877 -1.198 1.667
C 1.014 0.068 -0.306
C 0.022 0.300 -1.255
O -0.958 -0.517 -1.328
C -0.004 1.538 -2.115
C -1.304 2.316 -1.956
H -0.802 -2.911 1.912
H -1.548 -1.673 3.060
H -0.845 0.143 1.588
H 0.705 -2.000 0.023
H 1.682 -2.062 2.300
H 2.866 -1.311 1.222
H 1.889 -0.310 2.299
H 1.738 0.837 -0.069
H -1.140 -0.917 0.147
H 0.859 2.161 -1.873
H 0.107 1.222 -3.154
H -2.154 1.677 -2.187
H -1.325 3.176 -2.623
H -1.420 2.675 -0.934

Product (Å), at 12.2 kcal/mol:
C -1.965 -2.101 2.030
C -1.844 -1.116 1.144
C 1.434 -0.881 0.368
C 2.281 -0.953 1.591
C 1.263 0.212 -0.381
C 0.368 0.203 -1.565
O -0.191 -0.809 -1.947
C 0.123 1.534 -2.233
C -0.919 2.322 -1.438
H -1.972 -3.137 1.721
H -2.062 -1.903 3.088
H -1.836 -0.080 1.456
H 0.901 -1.776 0.069
H 1.658 -1.162 2.462
H 3.000 -1.769 1.514
H 2.822 -0.025 1.761
H 1.760 1.143 -0.129
H -1.740 -1.309 0.085
H 1.056 2.097 -2.283
H -0.231 1.347 -3.245
H -1.861 1.777 -1.407
H -1.099 3.293 -1.894
H -0.589 2.486 -0.412

Bond lengths, start to saddle to product (Å; atoms in order): C2–C3 1.50, 1.66, 3.38; O7–H18 0.96, 1.54, 2.60; C2–H18 2.31, 1.18, 1.08